Loss of acetic acid, calculated reaction energy and barrier (gas phase, no zero-point energy; products apart; closed-shell steps only)

reaction energy, barrier in kcal/mol
CC(O)(O)CCCO | CC(=O)O.CCCO | 0.2 ± 0.3 | 83.0 ± 0.3
C=C(C(C)N)C(C)(O)O | C=CC(C)N.CC(=O)O | 1.6 ± 0.6 | 80.0 ± 0.6
CC(O)(O)C(=N)SN | CC(=O)O.N=CSN | 3.0 ± 0.6 | 78.9 ± 0.6
CC(=O)OC1C/C1=C(\C)Br | CC(=O)O.CC(Br)=C1C=C1 | 31.7 ± 0.7 | 53.7 ± 0.7